Ring opening, calculated (gas phase, no zero-point energy; closed-shell steps only; ±0.5 kcal/mol)

reaction energy in kcal/mol
O=C=C1CN=C1Cl>>C=NC(Cl)=C=C=O  6
CCC[Si@H]1[C@H](N)[C@@H]1S>>CCC[SiH-]C(S)C=[NH2+]  14
C=CC1=CP(C)C1C>>C=CC(=C/C)/C=P/C  5
CC(C)(C)O[N+](=O)C1=CCC1>>C=CC(=C)[N+](=O)OC(C)(C)C  -5
C/C(=N\N)C1OP1>>CC(/C=[PH+]/[O-])=N\N  -12
C/C=N/C1=CC1>>C=C[C]/N=C\C  -3